[R]c1ccc(F)[nH]1 ([1,5] hydrogen shift): calculated barriers against R (gas phase, no zero-point energy; closed-shell steps only; lowest routes found; from a machine-learned potential, ±0.7 kcal/mol)

R = isopropenyl: C=C(C)c1ccc(F)[nH]1 → C=C(C)C1=NC(F)C=C1

barrier, reaction energy (kcal/mol)
R = cyclobutyl, 51.5, 11.2
R = methylsulfonyl, 53.3, 17.8
R = formyl, 55.9, 21.5
R = H, 51.1, 14.5
R = isopropenyl, 52.0, 12.2
R = acetoxy, 50.3, 7.6